Calculated relative energies of isomers, kcal/mol (gas phase, no zero-point energy; best shapes found; ±0.7 kcal/mol)

| isomer | energy |
|---|---|
| CC12NC(=O)N(CC1=C=O)N2 | 0.0 |
| CC1(N=C=O)NNCC1=C=O | 5.1 |
| CC12N=C(O)N(CC1=C=O)N2 | 13.9 |
| C[C@@]12NN3C[C@]1(C=O)N2C3=O | 17.3 |

---

| isomer | energy |
|---|---|
| C=C(C)[Si]1(C)CCCC1 | 0.0 |
| C=C1CCC[Si]1(C)CC | 1.3 |
| C=C[Si](C)(CC)C(=C)C | 16.0 |
| C=C[Si]1(C)CCC1(C)C | 18.2 |

---

| isomer | energy |
|---|---|
| C=C=C/C=C/C(C=S)=C/O | 0.0 |
| C=C=C/C=C/C1=COC1S | 25.8 |
| C=C=C/C=C/[C@@]12CO[C@@H]1S2 | 28.5 |
| C=C1C=C[C@@H]1C1=CO[C@H]1S | 30.0 |
| S[C@@H]1O[C@H]2CC3=C[C@H]3C=C12 | 39.9 |

---

| isomer | energy |
|---|---|
| C=C1C(Cl)=NCC1O | 0.0 |
| C=C/C(Cl)=N/CC=O | 7.7 |
| C=C/C(Cl)=[NH+]\C=C/[O-] | 22.9 |
| C=C=C(Cl)NCC=O | 32.2 |
| C=C=C(Cl)N/C=C/O | 41.8 |

---

| isomer | energy |
|---|---|
| S=C1CC2SCN2N=C1Cl | 0.0 |
| C=N/N=C(/Cl)C(=S)CC=S | 15.2 |
| Cl[C@@]12[N-][N+]3=C(C[C@@H]1S2)SC3 | 16.2 |
| C=[N+]1N=C(Cl)C(=S)CC1[S-] | 19.9 |
| S=C1CC=[N+](C[S-])N=C1Cl | 23.0 |

---

| isomer | energy |
|---|---|
| CNCCC(C)([SiH3])C(N)=S | 0.0 |
| CN1CC[C@@](C)([SiH3])[C@]1(N)S | 2.7 |
| CNCCC(C)([SiH3])C(=N)S | 11.3 |
| C[NH+]1CCC(C)([SiH3])C1(N)[S-] | 13.6 |

---

| isomer | energy |
|---|---|
| CC(N)C1=C(CF)CN=C1Cl | 0.0 |
| N[C@@H]1CC2=NC[C@H](CF)[C@]21Cl | 19.4 |
| N[C@@H]1C[C@@]2(Cl)NCC(CF)=C12 | 27.5 |
| C=N[C@]1(Cl)C[C@@H](N)/C1=C\CF | 31.5 |

---

| isomer | energy |
|---|---|
| C[C@@H]1CC[C@@H]2CC(=O)ON21 | 0.0 |
| C=CCCC1CC(=O)ON1 | 18.4 |
| C=CCCC1C=C(O)ON1 | 45.0 |
| C=CCC[C@@H]1C[C@@]2(O)ON12 | 55.5 |
| C=CC/C=C\NOC(=C)O | 59.0 |

---

| isomer | energy |
|---|---|
| CCC(C=O)/N=C/S | 0.0 |
| CCC(=C/O)/N=C/S | 0.9 |
| CC/C(C=O)=N/CS | 6.2 |

---

| isomer | energy |
|---|---|
| O=C1OC(S)C(=O)N1S | 0.0 |
| O=CN(S)C(=O)C(=O)S | 13.4 |
| O=C(O)N(S)C(=O)C=S | 15.8 |
| O=c1oc(S)c(O)n1S | 18.7 |